Substituent effects on [R]CC(=O)Cl with acetic acid (addition), calculated (gas phase, no zero-point energy; relative to separate molecules; lowest routes found; ±3 kJ/mol)

R = fluoromethyl: CC(=O)O.O=C(Cl)CCF → C=C(O)OC(O)(Cl)CCF

barrier, kJ/mol
CC(=O)O.O=C(Cl)CCF → C=C(O)OC(O)(Cl)CCF: 177
CC(=O)Cl.CC(=O)O → C=C(O)OC(C)(O)Cl: 178
CC(=O)O.O=C(Cl)CC(F)(F)F → C=C(O)OC(O)(Cl)CC(F)(F)F: 179
CC(=O)O.O=C(Cl)COC(F)(F)F → C=C(O)OC(O)(Cl)COC(F)(F)F: 180
CC(=O)O.Nc1ccc(CC(=O)Cl)cc1 → C=C(O)OC(O)(Cl)Cc1ccc(N)cc1: 181
CC(=O)O.N#CCCC(=O)Cl → C=C(O)OC(O)(Cl)CCC#N: 182
CC(=O)O.O=C(Cl)CCO → C=C(O)OC(O)(Cl)CCO: 188
CC(=O)O.COCC(=O)Cl → C=C(O)OC(O)(Cl)COC: 189
CC(=O)O.CP(C)CC(=O)Cl → C=C(O)OC(O)(Cl)CP(C)C: 194